Dissociation, calculated barrier and reaction energy (electronic energies, gas phase; products in contact; from a machine-learned potential)

barrier, reaction energy in kJ/mol
NC1(Cl)NCC(O)=C1Cl → [Cl-].[NH2+]=C1NCC(O)=C1Cl: 4 ± 3, -66 ± 3
C=[O+]CP(C)C → C=O.[CH2+]P(C)C: 17 ± 2, -64 ± 2
C=C(C)[C@@]1(Cl)N[C@H](O)NN1C → C=C(C)C1=[N+](C)NC(O)N1.[Cl-]: 26 ± 3, 22 ± 3
CCN(S)N(CN)C(C)(N)Cl → CCN(S)N(CN)C(C)=[NH2+].[Cl-]: 36 ± 3, -40 ± 3
CCCC(C)(N)Br → CCCC(C)=[NH2+].[Br-]: 69 ± 2, 24 ± 2
C=NS/C(=C\C)C(Br)NC → C=NSC(=C\C)/C=[NH+]/C.[Br-]: 77 ± 3, 12 ± 3
CON1C(=O)N=C=C1CC[SiH3] → C[O-].O=C1N=C(CC[SiH3])C#[N+]1: 105 ± 9, 39 ± 9
C=C(C)SC(N)N → C=C(C)[S-].NC=[NH2+]: 125 ± 2, 48 ± 2
O=C(CF)SN(N=S)C(=O)Br → N#[S+].O=C(CF)S/N=C(/[O-])Br: 142 ± 10, 139 ± 9
BNC(C)(Cl)CC → B/[NH+]=C(/C)CC.[Cl-]: 157 ± 2, 116 ± 2